Loss of hydrogen fluoride, calculated barrier and reaction energy (electronic energies, gas phase; products apart; closed-shell steps only; from a machine-learned potential, ±3 kJ/mol)

(barrier, reaction energy; kJ/mol)
CCC(F)/C=C(\C)C(C)C | C=C(/C=C/CC)C(C)C.F | 227 | 49
C=CC(C=O)CCF | C=CC(C=C)C=O.F | 277 | 56
C[C@](F)(P)[C@H]1NO[C@]1(C)Cl | C/C(P)=C1\NOC1(C)Cl.F | 258 | 39
O=C(CC(F)F)OO | F.O=C1CC(F)OO1 | 291 | 20
O[C@]12C[C@H]1N2F | F.O=C1CC=N1 | 17 | -321
BC(C)(C)C1=C(N)C1F | BC(C)(C)C1=CC1=N.F | 130 | 67
CCCC(C=O)C(F)(F)F | CCCC(C=O)=C(F)F.F | 295 | 101
FC1N=CNO1 | F.c1ncon1 | 194 | -50
COC(=O)C(C=O)CC(F)(F)F | COC(=O)C(C=O)C=C(F)F.F | 325 | 138
C[C@H](Br)[C@](F)(S)CN | CC(Br)/C(S)=C\N.F | 246 | 29